Computed reactions, easiest found (gas phase, electronic energies; reactants and products apart; closed-shell steps only; from a machine-learned potential)

Reactions of C=C1ONC(S)=C(OC)O1

| product | barrier (kcal/mol) | reaction energy (kcal/mol) | kind |
|---|---|---|---|
| C=C=O.COC(=O)C(=N)S | 5 ± 1 | -50 ± 1 | retro-[4+2] cycloaddition |
| C=C1ONC(C)(S)C(=O)O1 | 47 ± 2 | -35 ± 1 | [1,3] shift of a group |

---

Reactions of C=C(Cl)OCC.N=C(N)S

| product | barrier (kcal/mol) | reaction energy (kcal/mol) | kind |
|---|---|---|---|
| CCOC(C)(Cl)NC(N)=S | 18 ± 1 | -39 ± 1 | addition |
| CCOC(C)(Cl)SC(=N)N | 25 ± 1 | -23 ± 1 | addition |

---

Reactions of CON(C)ON1CC=N1

| product | barrier (kcal/mol) | reaction energy (kcal/mol) | kind |
|---|---|---|---|
| C=C/N=N/ON(C)OC | 18 ± 1 | -22 ± 1 | ring opening |

---

Reactions of CC(Cl)=C=C=C1C=CC1N

| product | barrier (kcal/mol) | reaction energy (kcal/mol) | kind |
|---|---|---|---|
| CC(Cl)=C=C=C=C/C=C/N | 23 ± 1 | -6 ± 1 | ring opening |
| CC(Cl)=C=C=C=C/C=C\N | 41 ± 1 | -8 ± 1 | ring opening |
| C/C(Cl)=C\C#C/C=C\C=N | 42 ± 1 | -26 ± 1 |  |
| CC(N)(Cl)C#CC1=CC=C1 | 79 ± 1 | 28 ± 1 | [1,5] shift of a group |
| CC(Cl)=C=CC1=C(N)C=C1 | 81 ± 1 | 16 ± 1 | [1,3] hydrogen shift |

---

Reactions of CC(N)(CN)NCF

| product | barrier (kcal/mol) | reaction energy (kcal/mol) | kind |
|---|---|---|---|
| C=NC(C)(N)CN.F | 36 ± 1 | 13 ± 1 | loss of hydrogen fluoride |
| C/C(CN)=N\CF.N | 52 ± 1 | 16 ± 1 | loss of ammonia |
| C=C(N)CN.NCF | 60 ± 1 | 16 ± 1 |  |
| CC(=N)CN.NCF | 62 ± 1 | 13 ± 1 |  |
| C.N=C(CN)NCF | 90 ± 1 | 7 ± 1 | loss of methane |
| C.NC/C(N)=N\CF | 94 ± 1 | 9 ± 1 | loss of methane |

---

Reactions of CNC(NN)=C(F)F

| product | barrier (kcal/mol) | reaction energy (kcal/mol) | kind |
|---|---|---|---|
| C[NH2+]C([N-]N)=C(F)F | 54 ± 1 | 39 ± 1 | [1,3] hydrogen shift |

---

Reactions of C[C@@H]1/C(=N/O)[C@@H]1CN

| product | barrier (kcal/mol) | reaction energy (kcal/mol) | kind |
|---|---|---|---|
| C/C=C(/CCN)N=O | 50 ± 2 | -9 ± 1 |  |
| C[C@H]1[C@@H](CN)[C@H]1N=O | 65 ± 1 | 2 ± 1 | [1,3] hydrogen shift |
| C[C@H]1[C@H]2CN[C@]21NO | 95 ± 1 | 11 ± 1 |  |

---

Reactions of CC1(C(=O)C(=O)Cl)CCO1

| product | barrier (kcal/mol) | reaction energy (kcal/mol) | kind |
|---|---|---|---|
| C[C@@]12CCOC(=O)[C@]1(Cl)O2 | 51 ± 1 | -11 ± 1 |  |
| C=C(C)C(=O)C(=O)Cl.C=O | 55 ± 2 | 11 ± 1 | retro-[2+2] cycloaddition |
| CC(=C=O)CCOC(=O)Cl | 56 ± 1 | -13 ± 1 |  |
| C=C(CCO)C(=O)C(=O)Cl | 64 ± 1 | -7 ± 1 |  |
| CC1=CCO1.O=C=C(O)Cl | 69 ± 1 | 60 ± 1 |  |

---

Reactions of C=CC1=CCC(C)N1

| product | barrier (kcal/mol) | reaction energy (kcal/mol) | kind |
|---|---|---|---|
| C[C@@H]1C[C@H]2CC=C2N1 | 52 ± 1 | 23 ± 1 | ring closure (ring of 4) |
| C/C=C1\C=CC(C)N1 | 87 ± 1 | -2 ± 1 | [1,5] hydrogen shift |

---

Reactions of N[C@@H]1C[C@@H]1C=O.S=CCC1CN1

| product | barrier (kcal/mol) | reaction energy (kcal/mol) | kind |
|---|---|---|---|
| N[C@@H]1C[C@@H]1[C@@H](O)N1C[C@@H]1CC=S | 33 ± 1 | -11 ± 1 | addition |
| N[C@@H]1C/C1=C\OSCC[C@H]1CN1 | 51 ± 1 | 19 ± 1 | addition |

---

Reactions of C[C@@]1(O)O[C@@H](N)NCS1

| product | barrier (kcal/mol) | reaction energy (kcal/mol) | kind |
|---|---|---|---|
| CC(=O)SCNC(N)O | 47 ± 1 | -3 ± 1 |  |

---

Reactions of COS/N=C1\OOCN1C

| product | barrier (kcal/mol) | reaction energy (kcal/mol) | kind |
|---|---|---|---|
| CO/[S+]=N/C(=O)N(C)C[O-] | 13 ± 2 | -11 ± 2 | ring opening |
| C=O.CN1COOC1N=S | 58 ± 1 | 36 ± 2 | loss of formaldehyde |